Computed reactions, easiest found (gas phase, electronic energies; products apart; machine-learned potential)

From CO/C=N/P(N)N(O)/C=C\Cl

| product | barrier (kJ/mol) | reaction energy (kJ/mol) | kind |
|---|---|---|---|
| CO[C@@H](/N=P\N)[C@H](Cl)/C=N/O | 137 ± 3 | -8 ± 3 | [3,3] sigmatropic shift |

From C#CC1(CS)C=CC1

| product | barrier (kJ/mol) | reaction energy (kJ/mol) | kind |
|---|---|---|---|
| C#C/C(=C\C=C)CS | 152 ± 2 | -58 ± 2 | ring opening |
| C#CC1=CCC1.C=S | 180 ± 2 | 103 ± 2 |  |
| C=C=C1C=CC1.C=S | 187 ± 2 | 113 ± 2 |  |
| C#C[C@@]12CC[C@@H]1SC2 | 212 ± 9 | -28 ± 2 |  |
| C1=CC2=C(C1)CSC2 | 221 ± 2 | -246 ± 2 |  |
| C=C1SCC12C=CC2 | 287 ± 3 | -72 ± 2 |  |